Computed activation energies (gas phase, electronic energies; relative to separate molecules; closed-shell steps only)

reaction, barrier (kcal/mol)
C[BH2-][S+]=C=NCC(=O)OC -> CBS/C=N/CC(=O)OC | 11.2 ± 0.7
C[BH2-][S+]=C=NCC(=O)OC -> C[BH2-][S+]=C=N/C=C(/O)OC | 67.3 ± 0.7
C[BH2-][S+]=C=NCC(=O)OC -> C[BH2-]Sc1[nH+]cc(OC)o1 | 75.9 ± 0.7
CCO[C@@](C)(N=C=O)[C@H](O)F -> CCOC(C)(C=O)N=C=O.F | 49.1 ± 0.8
CCO[C@@](C)(N=C=O)[C@H](O)F -> C/C(=N\C=O)C(O)F.CC=O | 53.7 ± 0.8
CCO[C@@](C)(N=C=O)[C@H](O)F -> C/C(=N/C=O)C(O)F.CC=O | 55.9 ± 0.8
CCC1=C(CC)C(C)CC1 -> CC[C@@H]1[C@]2(CC)CC[C@]12C | 80.9 ± 2.0
CCC1=C(CC)C(C)CC1 -> CC[C@@H]1[C@@H]2C[C@H](C)[C@]12CC | 83.0 ± 2.0
CCC1=C(CC)C(C)CC1 -> CC[C@@H]1[C@H]2C[C@@H](C)[C@@]12CC | 86.0 ± 2.0
C=NCN1CC1.OC#CCO -> C=NCN1CC1.O=C=CCO | -3.3 ± 0.8
C=NCN1CC1.OC#CCO -> C=NC[NH+]1CC1.O=C=CC[O-] | 38.6 ± 0.8
C=NCN1CC1.OC#CCO -> C=NCN(C)CC(=C=O)CO | 52.0 ± 0.8
C=C/C(F)=C(\C=O)CN -> NCC1=COCC=C1F | 22.4 ± 0.6
C=C/C(F)=C(\C=O)CN -> C/C=C(/F)C(=C=O)CN | 36.0 ± 0.6
C=C/C(F)=C(\C=O)CN -> C=C=C(F)/C(=C\O)CN | 42.1 ± 0.6
C=C/C(F)=C(\C=O)CN -> NCC1C(=O)CC=C1F | 53.3 ± 0.6
C=C/C(F)=C(\C=O)CN -> [O-]/C=C1\C[NH2+]CC=C1F | 56.3 ± 0.7
C=C1BC(O)=C1.CC(Br)C1=NC1 -> C=C1C=C(O)BCN=C1C(C)Br | 26.7 ± 0.9
C[C@@H]1[C@H]2CNN=C[C@@]12F -> C=CC(C)/C(F)=C\N=N | 41.9 ± 0.6
C[C@@H]1[C@H]2CNN=C[C@@]12F -> CC1C=CNNC=C1F | 65.7 ± 0.7
C[C@@H]1[C@H]2CNN=C[C@@]12F -> C[C@@H]1[C@H]2CNN[C][C@@]12F | 78.2 ± 0.7
C[C@@H]1[C@H]2CNN=C[C@@]12F -> CC1C2=C1CNN=C2.F | 83.9 ± 0.6
O=C1CS[C@@H]2CCC[C@H]12 -> OC1=C2CCCC2SC1 | 74.4 ± 0.6
O=C1CS[C@@H]2CCC[C@H]12 -> O/C1=C\CC/C=C/SC1 | 77.3 ± 0.6
O=C1CS[C@@H]2CCC[C@H]12 -> O=C1CS[C@@H]2CC[C@H]1C2 | 92.2 ± 0.6
O=C1CS[C@@H]2CCC[C@H]12 -> O[C@]12CS[C@@H]3[C@H]1CC[C@@H]32 | 94.3 ± 0.6
CC1N=C/C1=N\N -> C/C=N/C=C=NN | 38.6 ± 0.5
CC1N=C/C1=N\N -> [C-]#[N+]C(C)/C=N/N | 70.3 ± 0.7
CC1N=C/C1=N\N -> CC1NC=C1N=N | 90.0 ± 0.5
CC1N=C/C1=N\N -> CC1=NC=C1NN | 91.3 ± 0.5
C/C=C1\CCO1.C=C1CN=C1P -> C=C[C@@]1([C@@]2(C)CN=C2P)CCO1 | 37.9 ± 0.8
C/C=C1\CCO1.C=C1CN=C1P -> C=C[C@@]1([C@]2(C)CN=C2P)CCO1 | 43.8 ± 2.2
C/C=C1\CCO1.C=C1CN=C1P -> C[C@@H]1N2CC(=C2P)C[C@]12CCO2 | 46.7 ± 0.9
Clc1cc[nH]c1.FC1(Cl)CN=N1 -> F[C@@]1(Cl)CN2[C@H]3C=C(Cl)[C@H](N3)N21 | 24.0 ± 0.8
CC/C(C)=C(\Br)NNC -> Br.CCC(C)=C=NNC | 31.0 ± 0.7
CC/C(C)=C(\Br)NNC -> CCC(C)/C(Br)=N/NC | 58.2 ± 0.7